Easiest reactions found, calculated (gas phase, electronic energies; relative to separate molecules; products apart, ions in contact; closed-shell steps only; machine-learned potential)

From CC(=O)OC(=O)C[N+](=O)[O-].CO
  COCC(=O)OC(C)=O.O=NO   barrier 63 ± 1 kcal/mol, energy change -2 ± 1 kcal/mol
  CO[N+](=O)CC(=O)OC(C)=O.[OH-]   barrier 96 ± 1 kcal/mol, energy change +66 ± 2 kcal/mol  (substitution at carbon)

* * *

From CC(=O)OCF.O=[O+][O-]
  CC1(OCF)OOOO1   barrier 28 ± 1 kcal/mol, energy change +18 ± 1 kcal/mol  ([3+2] cycloaddition)
  CC(=O)OC(F)OOO   barrier 30 ± 2 kcal/mol, energy change -51 ± 1 kcal/mol  (addition)
  O=C(COOO)OCF   barrier 31 ± 2 kcal/mol, energy change -38 ± 1 kcal/mol  (addition)

* * *

From CC(C)CF.Cl
  CC(C)CCl.F   barrier 48 ± 1 kcal/mol, energy change -6 ± 1 kcal/mol
  CC(C)C(F)Cl.[H][H]   barrier 83 ± 1 kcal/mol, energy change +16 ± 1 kcal/mol
  CCC.FCCl   barrier 85 ± 1 kcal/mol, energy change +9 ± 1 kcal/mol

* * *

From CO[C]C1=C(C)C1F
  CO[C]C1=CC1(C)F   barrier 45 ± 1 kcal/mol, energy change +1 ± 1 kcal/mol  ([1,3] shift of a group)
  CC(=O)C1=C(C)C1F   barrier 50 ± 1 kcal/mol, energy change -65 ± 1 kcal/mol  ([1,2] shift of a group)
  C=CC(F)C#COC   barrier 62 ± 1 kcal/mol, energy change -36 ± 1 kcal/mol

* * *

From NC(=O)C1NO1.O=C1N/C1=C/F
  NC(=O)[C@H]1N[C@H](F)[C@@]2(NC2=O)O1   barrier 33 ± 2 kcal/mol, energy change -94 ± 1 kcal/mol
  NC(=O)[C@]1([C@H](F)C2=C(O)N2)NO1   barrier 69 ± 1 kcal/mol, energy change -1 ± 1 kcal/mol  (addition)

* * *

From BO.CC(=O)OC(=O)CCCO
  CC(=O)OC(CCCO)OBO   barrier 16 ± 1 kcal/mol, energy change -48 ± 1 kcal/mol  (addition)
  CC(=O)OC(=O)CC(BO)CO.[H][H]   barrier 44 ± 1 kcal/mol, energy change +4 ± 1 kcal/mol
  CCCC(=O)OC(C)=O.OBO   barrier 53 ± 1 kcal/mol, energy change -52 ± 1 kcal/mol

* * *

From CC(=O)CCF.O
  CC(O)(O)CCF   barrier 34 ± 1 kcal/mol, energy change -10 ± 1 kcal/mol  (addition)
  CC(=O)O.CCF   barrier 70 ± 1 kcal/mol, energy change -11 ± 1 kcal/mol

* * *

From C#CCCF.C#N
  N=CC=C=CCF   barrier 34 ± 1 kcal/mol, energy change -12 ± 1 kcal/mol  (addition)
  C=NC=C=CCF   barrier 44 ± 1 kcal/mol, energy change -2 ± 1 kcal/mol  (addition)
  N=CC1=CC1CF   barrier 67 ± 1 kcal/mol, energy change +7 ± 1 kcal/mol
  FCC1C=CC=N1   barrier 71 ± 1 kcal/mol, energy change -41 ± 1 kcal/mol
  C#CCC/N=C\F   barrier 75 ± 1 kcal/mol, energy change -11 ± 1 kcal/mol

* * *

From C/C(=C(\F)Cl)C(C)(C)C1CN1
  [CH2-]/[NH+]=C/C(C)(C)/C(C)=C(/F)Cl   barrier 48 ± 1 kcal/mol, energy change +23 ± 1 kcal/mol  (ring opening)
  CC(=N)C(C)(C)/C(C)=C(/F)Cl   barrier 65 ± 2 kcal/mol, energy change -21 ± 1 kcal/mol

* * *

From Cc1ccc(CF)cc1
  C=c1ccc(=C)cc1.F   barrier 87 ± 1 kcal/mol, energy change +29 ± 1 kcal/mol  (loss of hydrogen fluoride)
  FCC1=C[C@H]2C[C@H]2C=C1   barrier 88 ± 2 kcal/mol, energy change +37 ± 1 kcal/mol
  CC1C=CC(=CF)C=C1   barrier 96 ± 1 kcal/mol, energy change +27 ± 1 kcal/mol  ([1,5] hydrogen shift)

* * *

From C=CC(=C)C.CC(=O)CF
  C=CC(C)(C)OC(=C)CF   barrier 39 ± 1 kcal/mol, energy change +2 ± 1 kcal/mol  (addition)
  C=C(CF)OC(C)C(=C)C   barrier 40 ± 1 kcal/mol, energy change -4 ± 1 kcal/mol  (addition)
  C=CC(C)COC(=C)CF   barrier 47 ± 1 kcal/mol, energy change +1 ± 1 kcal/mol  (addition)

* * *

From Br.COc1ccc(CC(=O)OC(C)=O)cc1
  COC1=C[C@H](Br)[C@@H](CC(=O)OC(C)=O)C=C1   barrier 34 ± 1 kcal/mol, energy change +10 ± 1 kcal/mol  (addition)